Lowest calculated barriers found (electronic energies, gas phase; products apart; closed-shell steps only; from a machine-learned potential, ±3 kJ/mol)

Reactant: CCCC(C)(F)OCC
Product: C=C.CCCC(C)(O)F
Barrier: 287 kJ/mol
Reaction energy: 77 kJ/mol

Reactant: CCCC(C)(F)OCC
Product: C=C(F)CCC.CCO
Barrier: 319 kJ/mol
Reaction energy: 112 kJ/mol

Reactant: CCCC(C)(F)OCC
Product: CC/C=C(/C)F.CCO
Barrier: 322 kJ/mol
Reaction energy: 105 kJ/mol

Reactant: CCCC(C)(F)OCC
Product: C.CC/C=C(/F)OCC
Barrier: 497 kJ/mol
Reaction energy: 115 kJ/mol

Reactant: CCCC(C)(F)OCC
Product: C.CC/C=C(\F)OCC
Barrier: 498 kJ/mol
Reaction energy: 111 kJ/mol

Reactant: CC1=NCN2OB1C(N)=C2C
Product: C=N/C(C)=[B-]1\ON=C(C)C1=[NH2+]
Barrier: 78 kJ/mol
Reaction energy: -80 kJ/mol

Reactant: CC1=NCN2OB1C(N)=C2C
Product: CC1=[B-]2ON(C=N1)C(C)C2=[NH2+]
Barrier: 228 kJ/mol
Reaction energy: 85 kJ/mol

Reactant: CC1=NCN2OB1C(N)=C2C
Product: C=C1NCN2OB1C(N)=C2C
Barrier: 284 kJ/mol
Reaction energy: 32 kJ/mol